[4+2] cycloaddition, calculated barrier and reaction energy (gas phase, no zero-point energy; relative to separate molecules)

barrier, reaction energy in eV
C=C1CP1C.N=CC#CN=S | CP1CC12CSN=C=C2C=N | 0.21 ± 0.09 | -2.60 ± 0.09
CC#CC1C=C1.CC1C=CC1=S | CC#C[C@H]1[C@@H]2SC3=C[C@@H]([C@H]12)[C@@H]3C | 0.86 ± 0.04 | -0.88 ± 0.04
C=C(O)C(=O)Br.Cc1coc(Cl)n1 | C=C(O)[C@]1(Br)O[C@@H]2O[C@@]1(Cl)N=C2C | 1.45 ± 0.04 | 0.54 ± 0.04
C=C(O)C(=O)Br.Cc1coc(Cl)n1 | CC1=N[C@]2(Cl)O[C@H]1C[C@]2(O)C(=O)Br | 0.80 ± 0.04 | -0.61 ± 0.04
C=C(F)C(=C)Br.CCS/C=C\F | CCS[C@H]1CC(F)=C(Br)C[C@H]1F | 1.00 ± 0.04 | -2.04 ± 0.04
CC1=C(C=S)C1.[PH2]#[N+]/C=C/[S-] | C[C@]12CC1=CS[C@@H](/C=N/P)S2 | 0.12 ± 0.03 | -1.81 ± 0.03
C=C=C1CC1=C.O=c1[nH][nH]nc1Cl | C=C1C2=C(C2)CC2(Cl)C(=O)NNN12 | 1.20 ± 0.04 | -1.26 ± 0.04
C=C=C1CC1=C.O=c1[nH][nH]nc1Cl | C=C1C2=C(COC13NNN=C3Cl)C2 | 1.72 ± 0.04 | -0.24 ± 0.04
C=C1CP1C.N=CC#CN=S | CP1CC12CC(N=S)=C=CN2 | 1.05 ± 0.09 | -1.48 ± 0.09
C=C(O)C(=O)Br.Cc1coc(Cl)n1 | CC1=N[C@]2(Cl)C[C@@](O)(C(=O)Br)[C@H]1O2 | 0.73 ± 0.04 | -0.63 ± 0.04
C=C=C1CC1=C.O=c1[nH][nH]nc1Cl | C=C1OC2(CC3=C1C3)NNN=C2Cl | 1.50 ± 0.04 | -0.39 ± 0.04
C=C1C=C(S)O1.CC(O)C(=O)Br | C[C@H](O)[C@@]1(Br)OCC2=C[C@@]1(S)O2 | 1.87 ± 0.04 | 1.13 ± 0.04